Calculated reaction energies (gas phase, no zero-point energy; reactants and products apart; closed-shell steps only; machine-learned potential, ±0.7 kcal/mol)

C[C:1]#C[S:2][CH:3](C)[CH3:4]>>C[CH:1]=C=[S:2].C[CH:3]=[CH2:4]
broken S2–C3, C4–H5; formed C1–H5
ΔE +15 kcal/mol

C[C:1]#C[S:2][CH:3](C)C>>C[C:1](=C=[S:2])[CH:3](C)C
broken S2–C3; formed C1–C3
ΔE -11 kcal/mol

CC#C[S:1][CH:2](C)[CH3:3]>>CC#C[SH:1].C[CH:2]=[CH2:3]
broken S1–C2, C3–H4; formed S1–H4
ΔE +27 kcal/mol

CC(C)SC#[C:2][CH3:1]>>CC(C)S[C][CH:2]=[CH2:1]
broken C1–H3; formed C2–H3
ΔE +33 kcal/mol


CSC1=C[CH2:1][CH2:2][CH:3](F)[N:4]1C>>CS/C(C=[CH2:1])=[N:4]\C.F[CH:3]=[CH2:2]
broken C1–C2, C3–N4
ΔE +44 kcal/mol

CS[C:1]1=[CH:2]C[CH2:3][CH:4]([F:5])N1C>>CS[C:1]1([F:5])N(C)[CH:4]=[CH:3]C[CH2:2]1
broken C3–H6, C4–F5; formed C1–F5, C2–H6
ΔE +1 kcal/mol

CSC1=[CH:1]CCC(F)[N:2]1[CH3:3]>>CSC1=[N:2][C@H](F)CC[C@@H:1]1[CH3:3]
broken N2–C3; formed C1–C3
ΔE -12 kcal/mol


CO/[CH:3]=C/[CH2:4]P.FC[C:2](CCl)=[CH2:1]>>CO[C@H:3](/C=[CH:4]/P)[CH2:1][C@@H:2](CF)CCl
broken C4–H5; formed C1–C3, C2–H5
ΔE -24 kcal/mol

CO/[CH:3]=C/[CH2:4]P.FC[C:2](CCl)=[CH2:1]>>CO[C@@H:3](/C=[CH:4]/P)[CH2:1][C@@H:2](CF)CCl
broken C4–H5; formed C1–C3, C2–H5
ΔE -24 kcal/mol


C[NH:3]SC(F)=S.NCN(P)[CH:1]=[S:2]>>C[N:3](SC(F)=S)[CH:1](N(P)CN)[SH:2]
broken N3–H4; formed C1–N3, S2–H4
ΔE +3 kcal/mol

C[NH:3]SC(F)=S.NC[N:1](P)[CH:2]=S>>C[N:3](SC(F)=S)[CH:2]=S.NC[NH:1]P
broken N1–C2, N3–H4; formed N1–H4, C2–N3
ΔE +7 kcal/mol

CNS[C:2](F)=[S:3].NCN(C=S)[PH2:1]>>CNS[C:2](F)([PH:1]N(C=S)CN)[SH:3]
broken P1–H4; formed P1–C2, H4–S3
ΔE -12 kcal/mol

CNS[C:2](=S)[F:3].NCN(C=S)[PH2:1]>>CNS[C:2](=S)[PH:1]N(C=S)CN.[FH:3]
broken P1–H4, C2–F3; formed P1–C2, H4–F3
ΔE -13 kcal/mol